Easiest reactions found, calculated (gas phase, electronic energies; products apart)

{
  "reactant": "C[C@@H]1CO[C@H]1C#CF",
  "reactions_kcal_mol": [
    {
      "product": "CC1C=C=C(F)OC1",
      "reaction_energy": -18.6,
      "barrier": 48.0,
      "error": 0.6,
      "type": "[1,3] shift of a group"
    },
    {
      "product": "CC(C=O)C=C=CF",
      "reaction_energy": -33.9,
      "barrier": 55.1,
      "error": 0.6
    },
    {
      "product": "C=CCOC=C=CF",
      "reaction_energy": -15.2,
      "barrier": 56.7,
      "error": 0.6
    },
    {
      "product": "C/C=C/C#CF.C=O",
      "reaction_energy": 6.7,
      "barrier": 56.7,
      "error": 2.1,
      "type": "retro-[2+2] cycloaddition"
    },
    {
      "product": "C=CC.O=CC#CF",
      "reaction_energy": 7.0,
      "barrier": 65.4,
      "error": 0.6,
      "type": "retro-[2+2] cycloaddition"
    }
  ]
}
{
  "reactant": "CNC(=O)OC#CCl",
  "reactions_kcal_mol": [
    {
      "product": "CN=C=O.O=C=CCl",
      "reaction_energy": -12.6,
      "barrier": 31.3,
      "error": 0.6
    },
    {
      "product": "CN=C=O.OC#CCl",
      "reaction_energy": 19.1,
      "barrier": 44.4,
      "error": 0.6
    },
    {
      "product": "C/N=C(/O)OC#CCl",
      "reaction_energy": 21.4,
      "barrier": 55.0,
      "error": 0.6,
      "type": "[1,3] hydrogen shift"
    }
  ]
}
{
  "reactant": "CON(C)CC(O)([SiH3])Cl",
  "reactions_kcal_mol": [
    {
      "product": "CON(C)CC(=O)[SiH3].Cl",
      "reaction_energy": 13.6,
      "barrier": 28.3,
      "error": 0.6,
      "type": "loss of hydrogen chloride"
    },
    {
      "product": "C/N=C/C(O)([SiH3])Cl.CO",
      "reaction_energy": -19.9,
      "barrier": 56.8,
      "error": 0.7,
      "type": "loss of methanol"
    },
    {
      "product": "C=NCC(O)([SiH3])Cl.CO",
      "reaction_energy": -16.6,
      "barrier": 62.0,
      "error": 0.7,
      "type": "loss of methanol"
    },
    {
      "product": "CON(C)/C=C(\\[SiH3])Cl.O",
      "reaction_energy": 11.0,
      "barrier": 76.5,
      "error": 0.7,
      "type": "loss of water"
    }
  ]
}
{
  "reactant": "C=C/C=C(\\N)NOC",
  "reactions_kcal_mol": [
    {
      "product": "C/C=C\\C(=N)NOC",
      "reaction_energy": -5.1,
      "barrier": 27.4,
      "error": 0.6,
      "type": "[1,5] hydrogen shift"
    },
    {
      "product": "C=CCC(=N)N.C=O",
      "reaction_energy": -29.3,
      "barrier": 28.8,
      "error": 0.6,
      "type": "loss of formaldehyde"
    },
    {
      "product": "C=CC/C(N)=N/OC",
      "reaction_energy": -15.6,
      "barrier": 48.1,
      "error": 0.6,
      "type": "[1,3] hydrogen shift"
    },
    {
      "product": "C=C/C=C(\\[NH3+])[N-]OC",
      "reaction_energy": 37.2,
      "barrier": 50.6,
      "error": 0.6,
      "type": "[1,3] hydrogen shift"
    }
  ]
}
{
  "reactant": "CC1(C)COC(C)(Cl)N1",
  "reactions_kcal_mol": [
    {
      "product": "CC1=NC(C)(C)CO1.Cl",
      "reaction_energy": 5.5,
      "barrier": 8.7,
      "error": 0.6,
      "type": "loss of hydrogen chloride"
    },
    {
      "product": "CC(=O)NC(C)(C)CCl",
      "reaction_energy": -13.2,
      "barrier": 51.5,
      "error": 0.6
    },
    {
      "product": "C/C(Cl)=N/C(C)(C)CO",
      "reaction_energy": 9.9,
      "barrier": 70.1,
      "error": 0.7
    },
    {
      "product": "C=C1NC(C)(C)CO1.Cl",
      "reaction_energy": 20.7,
      "barrier": 74.0,
      "error": 0.6,
      "type": "loss of hydrogen chloride"
    },
    {
      "product": "C=C(Cl)NC(C)(C)CO",
      "reaction_energy": 21.4,
      "barrier": 76.8,
      "error": 0.7
    }
  ]
}
{
  "reactant": "C=C(/C=C/C)C(C)O",
  "reactions_kcal_mol": [
    {
      "product": "C[C@@H]1C=C([C@H](C)O)C1",
      "reaction_energy": 9.9,
      "barrier": 46.2,
      "error": 0.3,
      "type": "ring closure (ring of 4)"
    },
    {
      "product": "C=C1C[C@@H](C)O[C@@H]1C",
      "reaction_energy": -7.9,
      "barrier": 70.5,
      "error": 0.3
    },
    {
      "product": "C=CC(=C)/C=C/C.O",
      "reaction_energy": 14.3,
      "barrier": 74.7,
      "error": 0.3,
      "type": "loss of water"
    },
    {
      "product": "C=C/C=C/C.CC=O",
      "reaction_energy": 14.4,
      "barrier": 88.5,
      "error": 0.3,
      "type": "loss of acetaldehyde"
    }
  ]
}
{
  "reactant": "O=C(S)CC1=C(Cl)C1",
  "reactions_kcal_mol": [
    {
      "product": "OC(=S)CC1=C(Cl)C1",
      "reaction_energy": 2.5,
      "barrier": 31.8,
      "error": 0.6,
      "type": "[1,3] hydrogen shift"
    },
    {
      "product": "C=C1CC1Cl.O=C=S",
      "reaction_energy": -19.5,
      "barrier": 36.0,
      "error": 0.6
    },
    {
      "product": "O/C(S)=C/C1=C(Cl)C1",
      "reaction_energy": 11.7,
      "barrier": 62.4,
      "error": 0.6,
      "type": "[1,3] hydrogen shift"
    },
    {
      "product": "C=C=C(Cl)CC(=O)S",
      "reaction_energy": -18.4,
      "barrier": 64.7,
      "error": 0.6
    },
    {
      "product": "C=C1C=C1Cl.O=CS",
      "reaction_energy": 33.6,
      "barrier": 68.9,
      "error": 0.6
    },
    {
      "product": "CC1=C(Cl)C1.O=C=S",
      "reaction_energy": -9.2,
      "barrier": 70.6,
      "error": 0.6
    },
    {
      "product": "SC1=C[C@@H]2C[C@]2(Cl)O1",
      "reaction_energy": -15.9,
      "barrier": 78.7,
      "error": 0.6
    }
  ]
}
{
  "reactant": "CN=C=C(O)OC(C)=C=N",
  "reactions_kcal_mol": [
    {
      "product": "CC#CN/C(=N\\C)C(=O)O",
      "reaction_energy": -48.9,
      "barrier": 21.6,
      "error": 0.7,
      "type": "[3,3] sigmatropic shift"
    },
    {
      "product": "C/N=C/C(=O)OC(C)=C=N",
      "reaction_energy": -40.3,
      "barrier": 33.1,
      "error": 0.7,
      "type": "[1,3] hydrogen shift"
    },
    {
      "product": "C/N=C1\\C(=O)OC1(C)C=N",
      "reaction_energy": -58.0,
      "barrier": 41.5,
      "error": 0.7
    }
  ]
}